Addition, calculated reaction energy (gas phase, electronic energies; relative to separate molecules; closed-shell steps only; from a machine-learned potential)

reaction energy in kJ/mol
COOC.O=[O+][O-] | COOCOOO | -204 ± 1
C=C(F)OC.C=C(S)CC=N | COC(C)(F)CC(=S)CC=N | -130 ± 3
CC(C)NC=O.OC1=C(F)NN1F | CC(C)N[C@@H](O)[C@@]1(O)C(F)=NN1F | -84 ± 4
C=C=CN.C=CC(N)C=O | C=C(C=N)CCC(N)C=O | -189 ± 3
CC#CCN.CC(=O)S | CC(=S)O/C(C)=C/CN | -93 ± 3
C#CC(=C)C=O.C=CC(Br)CO | C#CC(=C)C(O)C/C=C(\Br)CO | -60 ± 4
C=CCC(N)=O.NNC(=S)Cl | NNC(S)(Cl)C/C=C\C(N)=O | -25 ± 3
C=C(C)COOC.CC(=O)O | COOCC(C)COC(C)=O | -66 ± 2
CC(=N)CN=O.Cc1n[nH]cc1Cl | CC1=NN[C@@H](N/C(C)=C\N=O)[C@@H]1Cl | -22 ± 4
CC(=O)OP.CC1(O)CCS1 | C[C@@](O)(OP)O[C@]1(C)CCS1 | 20 ± 3
C/N=C(\N)C#N.FC1(Cl)CON1 | C/N=C(\N)C(=N)N1OCC1(F)Cl | -48 ± 4
Br.COOCc1ccc(C(F)(F)F)cc1 | COOCC1(Br)C=CC(C(F)(F)F)=CC1 | 48 ± 5
C#[N+][O-].COOCB(O)O | COOC(/C=N\O)B(O)O | -151 ± 3
C=CC(N)(N)S.OC/C=C/NO | NC(N)(S)CCN(O)/C=C/CO | -98 ± 4
C1CSSC1.C=C1PNC1=O | O=C1NP[C@@H]1C[C@@H]1CCSS1 | -116 ± 3